Calculated relative energies of isomers, kcal/mol (gas phase, no zero-point energy; best shapes found)

| isomer | energy |
|---|---|
| C=CC1=CO[C@](C)(O)[C@H]1C | 0.0 |
| C=C/C(=C/O)C(C)C(C)=O | 1.9 ± 0.4 |
| C=C[C@H](C=O)[C@@H](C)C(C)=O | 2.8 ± 0.4 |
| C=C1O[C@H](C)/C(=C/O)[C@H]1C | 9.1 ± 0.5 |
| C=C[C@]1(CO)CC(=O)[C@H]1C | 15.1 ± 0.4 |
| C[C@H]1C2=CC[C@@]1(C)O[C@@H]2O | 51.3 ± 0.5 |
| C[C@H]1C2=CCO[C@@]1(C)[C@@H]2O | 66.3 ± 0.4 |

| isomer | energy |
|---|---|
| CN(N)CC(O)N(C)C=O | 0.0 |
| CN1[C@H](O)CN(N)C[C@H]1O | 1.4 ± 0.7 |
| CNC(O)CN(N)CC=O | 17.8 ± 0.7 |

| isomer | energy |
|---|---|
| CC#CC=C=CCC#N | 0.0 |
| C/C=C1C=C\1/C=C\C#N | 8.1 ± 0.7 |
| CC#CC=C=CC1C=N1 | 41.6 ± 0.6 |

| isomer | energy |
|---|---|
| CCC/N=C(\N)N(C)S | 0.0 |
| CN(S)C1(N)CCCN1 | 1.9 ± 0.6 |
| CCCNC(=N)[NH+](C)[S-] | 10.2 ± 0.6 |

| isomer | energy |
|---|---|
| O=C/C=C1/C=COC1 | 0.0 |
| O=C/C=C\C=C\C=O | 6.5 ± 0.4 |
| CC(=O)C=C=CC=O | 13.6 ± 0.4 |
| O=CC#C/C=C/CO | 35.8 ± 0.4 |
| O=CC#C/C=C\CO | 36.0 ± 0.4 |
| O=CC=C=C=CCO | 41.5 ± 0.4 |
| O=CC=C=CC1CO1 | 43.9 ± 0.4 |
| O/C=C\C#CC1CO1 | 49.5 ± 0.4 |
| OC=C=C=CC1CO1 | 61.7 ± 0.4 |
| O/C=C\C1=CC12CO2 | 66.5 ± 0.4 |

| isomer | energy |
|---|---|
| C=C/C=C\C=C/N | 0.0 |
| N=C/C=C\C1CC1 | 9.3 ± 0.5 |
| CC/C=C/C#CN | 20.1 ± 0.5 |
| C=CCC=C=CN | 22.9 ± 0.5 |
| CCC=C=C=CN | 24.4 ± 0.5 |
| C#CC(N)CC=C | 25.4 ± 0.5 |
| NC=C=CC1CC1 | 27.5 ± 0.5 |

| isomer | energy |
|---|---|
| C[C@]1(P)C[C@H](N)CCO1 | 0.0 |
| CC(=P)CC(N)CCO | 11.4 ± 0.7 |
| CC(C)(P)OCCC=N | 16.5 ± 0.6 |
| CCOC(C)(P)CC=N | 16.9 ± 0.6 |

| isomer | energy |
|---|---|
| C=C/N=C(\Cl)Br | 0.0 |
| ClC1(Br)CC=N1 | 9.1 ± 0.4 |
| ClCC1N=C1Br | 20.4 ± 0.4 |
| ClC/C=N\[C]Br | 29.7 ± 0.4 |

| isomer | energy |
|---|---|
| C=N[C][C@H]1CCS[C@@H]1F | 0.0 |
| CCSC(F)=C=C=NC | 9.9 ± 0.6 |
| C=NC#CC(F)SCC | 12.7 ± 0.6 |
| CCSCN=C=C=CF | 13.5 ± 0.6 |
| C=N[C]/C(F)=C\SCC | 18.1 ± 0.7 |

| isomer | energy |
|---|---|
| CC1C=C/C(=C\C(F)F)O1 | 0.0 |
| CC(=O)CC=C=CC(F)F | 17.0 ± 0.7 |
| C/C(O)=C/C=C=CC(F)F | 23.3 ± 0.7 |
| C=C(O)CC=C=CC(F)F | 28.1 ± 0.7 |